Easiest reactions found, calculated (electronic energies, gas phase; products apart; from a machine-learned potential, ±3 kJ/mol)

# CNC/C=C(\C)C1N=N1
- C=CC(C)C1N=N1.C=N: energy change 80 kJ/mol; barrier 213 kJ/mol
- CNC/C=C(\C)[C]N=N: energy change 57 kJ/mol; barrier 294 kJ/mol
- CN/C=C/[C@@]1(C)[C@@H]2NN21: energy change 94 kJ/mol; barrier 361 kJ/mol